[R]CC(=O)Cl with boron trifluoride: calculated barriers for 6 substituents R (gas phase, electronic energies; relative to separate molecules; lowest routes found; ±0.03 eV)

R = fluoromethyl: FB(F)F.O=C(Cl)CCF → FCCC(F)(Cl)OB(F)F

barrier, reaction energy (eV)
R = phenyl, 1.04, 0.20
R = fluoro, 1.15, 0.23
R = chloro, 1.18, 0.19
R = methylsulfonyl, 1.27, 0.27
R = silyl, 1.08, 0.31
R = fluoromethyl, 1.12, 0.25